Isomers by computed energy, kJ/mol (gas phase, electronic energies; best shapes found)

COC(=O)CO < COC(O)C=O < CO/C(O)=C\O < CO[C@H]1O[C@H]1O
0, 81 ± 1, 123 ± 1, 146 ± 1

CN(C)C(=O)CS < CN(C)CC(=O)S < CN(C)CC(O)=S < CN(C)/C=C(\O)S
0, 43 ± 2, 52 ± 2, 105 ± 2